Calculated reactions, lowest barriers found (electronic energies, gas phase; relative to separate molecules; products apart, ions in contact)

reaction, barrier, reaction energy (kcal/mol)
O=C(O)C1=CCC1.S>>OC(O)=C1CCC1S  27.4 ± 0.6  -0.2 ± 0.6
O=C(O)C1=CCC1.S>>OC(O)(S)C1=CCC1  37.5 ± 0.6  +8.0 ± 0.6
O=C(O)C1=CCC1.S>>O=C(O)C1(S)CCC1  46.2 ± 2.1  -22.6 ± 0.6
O=C(O)C1=CCC1.S>>O=C(O)[C@H]1CC[C@@H]1S  47.6 ± 0.6  -24.5 ± 0.6
C=C(C)C1=CCC1.S>>CC(C)=C1CCC1S  31.8 ± 0.8  -21.0 ± 0.6
C=C(C)C1=CCC1.S>>CC(C)(S)C1=CCC1  39.5 ± 2.1  -17.7 ± 0.6
C=C(C)C1=CCC1.S>>C=C(C)C1(S)CCC1  39.9 ± 0.6  -20.1 ± 0.6
C=C(C)C1=CCC1.S>>CC(CS)=C1CCC1  46.6 ± 0.8  -18.8 ± 0.6
C=C(C)C1=CCC1.S>>C=C(C)[C@H]1CC[C@@H]1S  48.8 ± 0.6  -20.1 ± 0.6
C=C(C)C1=CCC1.S>>CC(CS)C1=CCC1  55.6 ± 0.6  -15.4 ± 0.6
S.[SiH3]C1=CCC1>>[SiH3]C1(S)CCC1  43.5 ± 0.4  -23.1 ± 0.4
S.[SiH3]C1=CCC1>>[SiH3][C@H]1CC[C@@H]1S  43.7 ± 0.4  -23.2 ± 0.4
S.[SiH3]C1=CCC1>>C1=CCC1.[SiH3]S  48.5 ± 0.5  -11.4 ± 0.4
S.[SiH3]C1=CCC1>>S[SiH2]C1=CCC1.[H][H]  49.2 ± 0.4  -10.7 ± 0.4
S.[SiH3]C1=CCC1>>CC/C=C\[SiH2]S  66.1 ± 0.4  -53.1 ± 0.4
O=[N+]([O-])C1=CCC1.S>>[O-]/[N+](O)=C1\CCC1S  24.0 ± 0.6  -12.3 ± 0.6
O=[N+]([O-])C1=CCC1.S>>ON(OS)C1=CCC1  34.3 ± 2.1  +15.8 ± 0.6
O=[N+]([O-])C1=CCC1.S>>O=NC1=CCC1.O=[SH2]  83.3 ± 0.6  +28.9 ± 0.6
BO.CSC1=CCC1>>CS[C@H]1CC[C@@H]1BO  15.2 ± 0.6  -32.5 ± 0.6
BO.CSC1=CCC1>>C/[S+]=C1/CC/C1=[BH-]\O.[H][H]  37.8 ± 0.6  -4.1 ± 0.6
BO.CSC1=CCC1>>OBCSC1=CCC1.[H][H]  45.1 ± 0.6  +2.7 ± 0.6
BO.O=[N+]([O-])C1=CCC1>>[O-][N+](OBO)=C1CCC1  16.6 ± 0.6  -54.6 ± 0.7
BO.O=[N+]([O-])C1=CCC1>>B[O-].O=[N+](O)C1=CCC1  41.3 ± 0.7  +36.0 ± 0.6
BO.O=[N+]([O-])C1=CCC1>>[O-]/[N+](O)=C1\CCC1BO  41.3 ± 0.7  -27.5 ± 0.6
BO.CC(C)C1=CCC1>>CC(C)C1(BO)CCC1  13.3 ± 0.6  -31.6 ± 0.6
BO.CC(C)C1=CCC1>>BOC1(C(C)C)CCC1  46.3 ± 0.6  -19.5 ± 0.6
BO.CC(C)C1=CCC1>>BO[C@H]1CC[C@@H]1C(C)C  59.9 ± 0.6  -18.4 ± 0.6
BO.CC(C)C1=CCC1>>CC(C)[C@H]1CC[C@H]1BO  67.1 ± 0.6  -34.2 ± 0.6
BO.ClC1=CCC1>>OB[C@H]1CC[C@@H]1Cl  17.7 ± 0.5  -36.8 ± 0.5
BO.ClC1=CCC1>>OBC1(Cl)CCC1  18.6 ± 0.5  -39.5 ± 0.5
BO.ClC1=CCC1>>OBC1=C(Cl)CC1.[H][H]  37.7 ± 0.5  -3.9 ± 0.5
BO.ClC1=CCC1>>BOC1(Cl)CCC1  52.0 ± 0.5  -19.6 ± 0.5
BO.ClC1=CCC1>>BO[C@H]1CC[C@@H]1Cl  56.2 ± 0.5  -20.1 ± 0.5
BO.FC1=CCC1>>OB[C@H]1CC[C@@H]1F  14.1 ± 0.5  -36.7 ± 0.5
BO.FC1=CCC1>>B[C@H]1CC[C@]1(O)F  28.4 ± 0.5  +6.0 ± 0.5
BO.FC1=CCC1>>OBC1=C(F)CC1.[H][H]  38.2 ± 0.5  -4.4 ± 0.5
BO.FC1=CCC1>>C1=CCC1.OBF  44.1 ± 0.5  -51.4 ± 0.5
BO.NCC1=CCC1>>NC[C@H]1CC[C@@H]1BO  11.4 ± 0.6  -40.3 ± 0.6
BO.NCC1=CCC1>>BOC1(CN)CCC1  48.2 ± 0.6  -20.9 ± 0.6
BO.NCC1=CCC1>>BO[C@H]1CC[C@@H]1CN  53.4 ± 0.6  -17.8 ± 0.6
BO.NCC1=CCC1>>NCC1=CCB(O)C1.[H][H]  56.6 ± 0.7  -31.2 ± 0.6
BO.CC(=O)OC1=CCC1>>CC1=[O+][BH-](O)C2(CCC2)O1  15.3 ± 0.7  -43.5 ± 0.7
BO.CC(=O)OC1=CCC1>>CC=O.OBOC1=CCC1  25.6 ± 0.7  -26.1 ± 0.7
BO.CC(=O)OC1=CCC1>>BOC1(OC(C)=O)CCC1  45.1 ± 0.7  -21.6 ± 0.7
N#CC1=CCC1.NO>>N#C[C@H]1CC[C@@H]1NO  38.4 ± 0.6  -24.8 ± 0.6
N#CC1=CCC1.NO>>N=C(ON)C1=CCC1  52.0 ± 0.6  -10.6 ± 0.6
N#CC1=CCC1.NO>>N=C(NO)C1=CCC1  53.9 ± 0.6  -13.2 ± 0.6
N#CC1=CCC1.NO>>N=C=C1CCC1ON  56.8 ± 0.6  +8.3 ± 0.6